Computed reactions and their energies (gas phase, no zero-point energy; reactants and products apart; closed-shell steps only; from a machine-learned potential)

C#COCCC(C)C

| product | reaction energy (kcal/mol) |
|---|---|
| C=C=O.C=CC(C)C | -16.8 ± 0.3 |
| CC(C)CCC=C=O | -39.1 ± 0.3 |
| C#CO.C=CC(C)C | 16.8 ± 0.3 |
| CC1CC[C]OCC1 | 8.5 ± 0.3 |

C=C(C)OF.CON=C=S

| product | reaction energy (kcal/mol) |
|---|---|
| CON([C]SF)CC(C)=O | -78.5 ± 0.7 |
| CO/N=C(/CC(C)=O)SF | -101.3 ± 0.7 |

C=C=C(F)C(=C)N

| product | reaction energy (kcal/mol) |
|---|---|
| C=C1CC(N)=C1F | -9.6 ± 0.5 |
| C#C/C(F)=C(\C)N | -4.3 ± 0.5 |
| C=C=C(F)C(C)=N | -4.7 ± 0.5 |
| C=C=N.CC#CF | 44.2 ± 0.5 |

C=C(C#N)CN.Oc1cnon1

| product | reaction energy (kcal/mol) |
|---|---|
| C=C(C#N)CN.O=c1cno[nH]1 | 8.6 ± 0.8 |
| N=C=C(CN)Cc1nonc1O | -6.0 ± 0.8 |
| N#CC(CN)Cc1nonc1O | -25.7 ± 0.8 |

CCCCC(C)(C)F

| product | reaction energy (kcal/mol) |
|---|---|
| C=C(C)CCCC.F | 18.1 ± 0.6 |
| CCCC=C(C)C.F | 17.0 ± 0.6 |
| CCCC(C)(C)CF | 5.9 ± 0.6 |
| C=C.CCC(C)(C)F | 25.4 ± 0.6 |

C=C(N)C(C)(C)CCC

| product | reaction energy (kcal/mol) |
|---|---|
| CCCC(C)(C)C(C)=N | -2.9 ± 0.6 |

CC1(F)CCC(=O)C1=O

| product | reaction energy (kcal/mol) |
|---|---|
| C=C1CCC(=O)C1=O.F | 12.9 ± 0.6 |
| CC1=CCC(=O)C1=O.F | 5.1 ± 0.6 |
| C/C(F)=C/CC(=O)C=O | 15.7 ± 0.6 |
| C=C(F)CCC(O)=C=O | 36.6 ± 0.6 |
| C[C@@]1(F)C[C@H](C=O)C1=O | 16.7 ± 0.6 |
| CC1(F)CC=C(O)C1=O | -3.9 ± 0.6 |
| C=CC(C)(F)C(=O)C=O | 22.7 ± 0.6 |
| C=CC(C)(F)C(O)=C=O | 35.8 ± 0.6 |
| C[C@@]1(F)C(=O)[C@]2(O)C[C@@H]21 | 29.9 ± 0.6 |

C=C1[C@@H](N)[C@H]1OC(C)=O

| product | reaction energy (kcal/mol) |
|---|---|
| CC(=O)O/C=C(\C)C=N | -31.6 ± 0.6 |
| C=CC(C=N)OC(C)=O | -23.4 ± 0.6 |
| C=C1[C@@H](NC(C)=O)[C@H]1O | -3.9 ± 0.6 |
| CC(=O)OCC1=CC1N | 8.6 ± 0.6 |